Calculated reactions (gas phase, no zero-point energy; products apart; machine-learned potential)

S=CC(=[O:1])[N:2]1C[SiH2][S:3][O:4]1>>S=CC1=[N:2]C[SiH2][S:3](=[O:4])[O:1]1
broken N2-O4; formed O1-S3
activation energy 83 ± 3 kJ/mol   reaction energy -33 ± 3 kJ/mol

O=[C:1](C=[S:2])[N:3]1OS[SiH2][CH2:4]1>>O1S[SiH2][CH:4]=[N:3]1.O=[C:1]=C[SH:2]
broken C1-N3, C4-H5; formed S2-H5
activation energy 186 ± 3 kJ/mol   reaction energy 79 ± 3 kJ/mol

C(C(N1C[SiH2:3]SO1)=[O:1])=[S:2]>>C(=C1\N2C[SiH:3](SO2)[O:1]1)/[SH:2]
broken Si3-H4; formed O1-Si3, S2-H4
activation energy 228 ± 3 kJ/mol   reaction energy -86 ± 3 kJ/mol

S=[CH:2]C(N1C[SiH2]SO1)=[O:1]>>S=[C:2]=C(N1C[SiH2]SO1)[OH:1]
broken C2-H3; formed O1-H3
activation energy 274 ± 9 kJ/mol   reaction energy 118 ± 3 kJ/mol